Calculated reactions, lowest barriers found (gas phase, electronic energies; relative to separate molecules; products apart, ions in contact; closed-shell steps only)

reaction, barrier, reaction energy (kcal/mol)
COC(OC)N(O)S>>COC(N=S)OC.O  41.0 ± 0.6  -4.3 ± 2.1
COC(OC)N(O)S>>COC(OC)[NH+](O)[S-]  48.1 ± 0.6  +9.6 ± 0.6
COC(OC)N(O)S>>COC(=NO)OC.S  53.1 ± 2.1  -4.4 ± 0.6
COC(OC)N(O)S>>COC(N=O)OC.S  58.8 ± 0.6  +18.1 ± 0.6
S/C=N\C1=CS1>>[S-]C=C=NC=[SH+]  10.9 ± 0.4  -0.4 ± 0.5
CN1NOC(C)(Br)C1=O>>C/C(Br)=C(\[O-])N(C)[NH+]=O  56.8 ± 2.1  +55.3 ± 2.1
CN1NOC(C)(Br)C1=O>>C/N=C1\OC1(C)Br.N=O  77.4 ± 0.7  +62.3 ± 2.1
CN1NOC(C)(Br)C1=O>>C=NC(=O)C(C)(Br)ON  81.4 ± 0.6  +6.2 ± 0.6
CN1NOC(C)(Br)C1=O>>CN1N2O[C@](C)(Br)[C@@]12O  103.2 ± 0.6  +42.3 ± 0.6
CNCC1OC=CC[SiH2]1>>CN/C=C/[SiH2]CCC=O  42.9 ± 0.6  -10.1 ± 0.6
CNCC1OC=CC[SiH2]1>>CN/C=C/[SiH2]C/C=C\O  63.4 ± 0.6  -2.6 ± 0.6
O=C(CO)C(O)Cl>>Cl.O=CC(=O)CO  37.8 ± 0.5  +14.7 ± 0.5
O=C(CO)C(O)Cl>>O[C@H](Cl)[C@@]1(O)CO1  63.6 ± 0.5  +16.0 ± 0.5
O=C(CO)C(O)Cl>>O/C=C(/O)C(O)Cl  73.9 ± 0.5  +10.7 ± 0.5
O=C(CO)C(O)Cl>>O=CCO.O=CCl  95.9 ± 0.5  +15.6 ± 0.5
C=CC(O)C(=O)CO>>C[C@H]1OCC(=O)[C@H]1O  57.2 ± 0.3  -9.2 ± 0.3
C=CC(O)C(=O)CO>>C[C@@H]1[C@@H](O)C(=O)[C@H]1O  57.8 ± 0.3  +2.1 ± 0.3
C=CC(O)C(=O)CO>>C=C[C@H](O)[C@]1(O)CO1  60.0 ± 0.3  +18.8 ± 0.3
C=CC(O)C(=O)CO>>C[C@H]1OCC(=O)[C@@H]1O  60.0 ± 0.3  -10.3 ± 0.3
C=CC(O)C(=O)CO>>CC1[C@H](O)C(=O)[C@H]1O  65.6 ± 2.0  +5.2 ± 0.3
C=CC(O)C(=O)CO>>O=C1COCCC1O  68.6 ± 0.4  -10.5 ± 0.3
C=CC(O)C(=O)CO>>C=C/C(O)=C(\O)CO  73.7 ± 0.3  +7.1 ± 0.3
C=CC(O)C(=O)CO>>C#C.O/C=C(/O)CO  75.2 ± 0.3  +53.0 ± 0.3
C=CC(O)C(=O)CO>>C=CC(O)/C(O)=C\O  76.8 ± 0.3  +13.1 ± 0.3
C[C@]12PN1[C@H]2Br.O=CC1=CC1O>>C[C@@]12[C@H](Br)N1P2[C@H](O)C1=C[C@@H]1O  37.1 ± 0.9  -8.8 ± 0.8
C[C@]12PN1[C@H]2Br.O=CC1=CC1O>>C[C@]12PN1[C@]2(Br)[C@@H]1/C(=C/O)[C@H]1O  76.0 ± 0.9  -26.4 ± 0.8
CN(N=C=O)C1CN1>>C=NC1CN1.N#CO  47.5 ± 0.6  +9.9 ± 0.6
CN(N=C=O)C1CN1>>C/N=C/NCOC#N  54.9 ± 2.1  -27.1 ± 0.6
CN(N=C=O)C1CN1>>C=[NH+]/C=N\C.N#C[O-]  54.9 ± 2.1  +27.6 ± 2.1
CN(N=C=O)C1CN1>>C/N=C1/CN1.N#CO  58.1 ± 0.6  +16.5 ± 0.6
CN(N=C=O)C1CN1>>C/N=C1\CN1.N#CO  58.2 ± 0.6  +16.6 ± 0.6
CN(N=C=O)C1CN1>>C=NC1CN1.N=C=O  62.6 ± 2.1  -14.8 ± 0.6